Computed barriers and reaction energies (electronic energies, gas phase; products apart)

CC[C@@H]1[C:1](C)=C[O:2][C@H:3]1[NH2:4]>>CC[C@H]([C@H:1](C)C=[O:2])[CH:3]=[NH:4]
broken O2–C3, N4–H5; formed C1–H5
Ea = 47 ± 1 kcal/mol; ΔE +6 ± 1 kcal/mol

CC[C@@H]1C(C)=C[O:1][C@H:2]1[NH2:3]>>CCC(/C(C)=C\[OH:1])[CH:2]=[NH:3]
broken O1–C2, N3–H4; formed O1–H4
Ea = 53 ± 1 kcal/mol; ΔE +14 ± 1 kcal/mol


CCC(Cl)CC1=C[N:1](C)[CH2:2]1>>CCC(Cl)CC(/C=[N:1]/C)=[CH2:2]
broken N1–C2
Ea = 29 ± 1 kcal/mol; ΔE -19 ± 1 kcal/mol

CN1C[C:2](CC(Cl)[CH2:1]C)=[CH:3]1>>CN1C[C:2]2(C[C@@H](Cl)[C@@H:1]2C)[CH2:3]1
broken C1–H4; formed C1–C2, C3–H4
Ea = 98 ± 1 kcal/mol; ΔE -1 ± 1 kcal/mol

CCC(Cl)[CH2:1][C:2]1=CN(C)[CH2:3]1>>CCC(Cl)[CH3:1].CN1C=[C:2]=[CH:3]1
broken C1–C2, C3–H4; formed C1–H4
Ea = 123 ± 2 kcal/mol; ΔE +110 ± 2 kcal/mol


N=[C:3]=N[CH:2]1PCC(=[CH2:1])[O:4]1>>N=[C:3]1N=[CH:2]PCC(=[O:4])[CH2:1]1
broken C2–O4; formed C1–C3
Ea = 32 ± 1 kcal/mol; ΔE -17 ± 1 kcal/mol

C=C1CP[CH:1](N=[C:2]=N)[O:3]1>>C=C1CP[CH:1]=N[C:2](=N)[O:3]1
broken C1–O3; formed C2–O3
Ea = 49 ± 1 kcal/mol; ΔE +2 ± 1 kcal/mol

N=C=N[CH:3]1[PH:2]CC(=[CH2:1])[O:4]1>>N=C=N/[CH:3]=[P:2]/CC([CH3:1])=[O:4]
broken P2–H5, C3–O4; formed C1–H5
Ea = 53 ± 2 kcal/mol; ΔE -3 ± 1 kcal/mol

C=C1C[PH:1][CH:2]([N:3]=C=N)O1>>C=C1C[P:1]=[CH:2]O1.N=C=[NH:3]
broken P1–H4, C2–N3; formed N3–H4
Ea = 57 ± 1 kcal/mol; ΔE +14 ± 1 kcal/mol

C=C1C[PH:1][CH:2](N=C=N)[O:3]1>>C=C(C/[P:1]=[CH:2]/N=C=N)[OH:3]
broken P1–H4, C2–O3; formed O3–H4
Ea = 64 ± 1 kcal/mol; ΔE +10 ± 1 kcal/mol


N[C:3](CCl)(N=[O:4])[CH2:2]N=[CH2:1]>>N/[C:3](CCl)=N/[O:4][CH2:1]N=[CH2:2]
broken C2–C3; formed C1–O4
Ea = 31 ± 1 kcal/mol; ΔE -12 ± 1 kcal/mol

C=N[CH2:1]C(N)(CCl)[N:2]=O>>C=[N+]=[CH:1]C(N)(CCl)[NH:2][O-]
broken C1–H3; formed N2–H3
Ea = 45 ± 1 kcal/mol; ΔE +26 ± 1 kcal/mol

O=N[C:3](CCl)([CH2:2]N=[CH2:1])[NH2:4]>>N([CH3:1])=[CH2:2].O=N[C:3](CCl)=[NH:4]
broken C2–C3, N4–H5; formed C1–H5
Ea = 56 ± 1 kcal/mol; ΔE +27 ± 1 kcal/mol


C=[CH:1][C:2](Cl)(OCC)[Cl:3]>>C=[C:1]=[C:2](Cl)OCC.[ClH:3]
broken C1–H4, C2–Cl3; formed Cl3–H4
Ea = 44 ± 1 kcal/mol; ΔE +33 ± 1 kcal/mol

CCO[C:3](Cl)([CH:2]=[CH2:1])[Cl:4]>>CCO[C@@:3]1(Cl)[CH2:1][C@H:2]1[Cl:4]
broken C3–Cl4; formed C1–C3, C2–Cl4
Ea = 55 ± 1 kcal/mol; ΔE +9 ± 1 kcal/mol

C[CH2:4][O:3][C:2](Cl)(Cl)C=[CH2:1]>>C[CH:4]=[O:3].Cl[C:2](Cl)=C[CH3:1]
broken C2–O3, C4–H5; formed C1–H5
Ea = 55 ± 1 kcal/mol; ΔE +8 ± 1 kcal/mol

C=C[C:1](Cl)([Cl:2])[O:3][CH2:4]C>>C=C[C:1](Cl)=[O:3].C[CH2:4][Cl:2]
broken C1–Cl2, O3–C4; formed Cl2–C4
Ea = 64 ± 1 kcal/mol; ΔE -5 ± 1 kcal/mol

C=[CH:1][C:2](Cl)(Cl)[O:3]CC>>C=[C:1]=[C:2](Cl)Cl.CC[OH:3]
broken C1–H4, C2–O3; formed O3–H4
Ea = 87 ± 1 kcal/mol; ΔE +38 ± 1 kcal/mol

C[CH2:3]OC(Cl)(Cl)[CH:2]=[CH2:1]>>C[C@H:3]1OC(Cl)(Cl)[C@@H:2]1[CH3:1]
broken C3–H4; formed C1–H4, C2–C3
Ea = 95 ± 1 kcal/mol; ΔE -6 ± 1 kcal/mol


CC1(C)C[CH:1]([NH2:2])[O:3]C(Cl)=[N:4]1>>CC(C)(C[CH:1]=[NH:2])[NH:4]C(Cl)=[O:3]
broken C1–O3, N2–H5; formed N4–H5
Ea = 25 ± 1 kcal/mol; ΔE -7 ± 1 kcal/mol

CC1(C)C[CH:1]([NH2:2])[O:3]C(Cl)=N1>>CC(C)(C[CH:1]=[NH:2])/N=C(/Cl)[OH:3]
broken C1–O3, N2–H4; formed O3–H4
Ea = 43 ± 1 kcal/mol; ΔE +19 ± 1 kcal/mol

CC1(C)[CH2:1][CH:2](N)[O:3]C(Cl)=[N:4]1>>CC(C)(/[CH:1]=[CH:2]/N)[NH:4]C(Cl)=[O:3]
broken C1–H5, C2–O3; formed N4–H5
Ea = 58 ± 1 kcal/mol; ΔE -3 ± 1 kcal/mol

CC1(C)C[CH:1](N)[O:2][C:3](Cl)=N1>>CC(C)(C[C:1](N)=[O:2])/N=[CH:3]/Cl
broken C1–H4, O2–C3; formed C3–H4
Ea = 81 ± 1 kcal/mol; ΔE -4 ± 1 kcal/mol